Calculated reaction energies (gas phase, electronic energies; products apart; closed-shell steps only; from a machine-learned potential)

From CC#CCO[SiH2][Si](C)(C)C

| product | reaction energy (kJ/mol) |
|---|---|
| C=C=CC.C[Si](C)(C)[SiH]=O | +87 ± 3 |
| CC1=C(O[SiH2][Si](C)(C)C)C1 | +65 ± 3 |
| C.C=[Si](C)[SiH2]OCC#CC | +203 ± 3 |

* * *

From CC(C)=C(C)C1=CN1O

| product | reaction energy (kJ/mol) |
|---|---|
| CC(C)=C(C)C1(O)C=N1 | -204 ± 3 |
| CC(C)=C(C)C1=NC1O | -241 ± 3 |

* * *

From CO[SiH2]C

| product | reaction energy (kJ/mol) |
|---|---|
| [CH2-][SiH2][OH+]C | +295 ± 1 |
| C=O.C[SiH3] | +202 ± 1 |
| C=[SiH]OC.[H][H] | +242 ± 1 |
| C[SiH]1CO1.[H][H] | +196 ± 1 |
| C.C[SiH]=O | +71 ± 1 |
| C.C1O[SiH2]1 | +182 ± 1 |